Loss of acetylene: 5 computed examples (electronic energies, gas phase; products apart; closed-shell steps only)

reaction energy, barrier in eV
C#CN(C=C)/C=C/C → C#C.C=C=N/C=C/C: 1.01 ± 0.03, 2.82 ± 0.02
C#CC(C)(N)CCBC → C#C.CBCCC(C)=N: 0.85 ± 0.03, 3.06 ± 0.03
C#CN(C=C)/C=C/C → C#C.C#C/N=C/CC: 1.50 ± 0.02, 3.08 ± 0.03
C#CC(C)(O)COC → C#C.COCC(C)=O: 0.62 ± 0.02, 3.40 ± 0.02
C=CCC(O)(CN)C(C)C → C#C.CC(C)C(C)(O)CN: 1.61 ± 0.03, 5.09 ± 0.03